Isomers, calculated energies in kJ/mol (gas phase, electronic energies; best shapes found)

isomer,energy
C[C@H]1NO[C@@](C)(F)[C@@H]1C,0
C[C@H]1NO[C@](C)(F)[C@@H]1C,1 ± 3
C/C=C(\C)C(C)(F)ON,74 ± 3

isomer,energy
CC(/C=C/O)PN,0
C/C=C/C(O)PN,9 ± 2
CC[C@H]1[C@@H](O)P1N,10 ± 2
CC[C@H]1O[C@@H]1PN,49 ± 2

isomer,energy
CC1(O)CC[OH+]C1,0
C=C(C[OH2+])CCO,13 ± 1
CC1(CO)CC[OH+]1,37 ± 1
CC(CO)CC=[OH+],38 ± 1
CC1(CCO)C[OH+]1,84 ± 1

isomer,energy
BrCN1CCOC1,0
C=NCOCCBr,53 ± 2
[CH2-]/[NH+]=C\OCCBr,196 ± 2

isomer,energy
C[C@H]1CC(=O)[C@]1(C)Cl,0
C=CC/C(O)=C(/C)Cl,42 ± 2
C[C@H]1C=C(O)[C@]1(C)Cl,52 ± 2
C[C@H](Cl)[C@]1(C)CC1=O,84 ± 2

isomer,energy
C[Si@H]1S[C@H]1/N=C/Br,0
C[SiH2]C(=S)/N=C/Br,57 ± 2
C[SiH2]C1=NC(Br)S1,66 ± 2
C/[SiH]=C(S)/N=C/Br,137 ± 2

isomer,energy
N=CCCN,0
N/C=C\CN,5 ± 1
N/C=C/CN,13 ± 1
C/N=C/CN,22 ± 1
C=NCCN,34 ± 1
NC1CNC1,66 ± 2
NCC1CN1,70 ± 1
C=[NH+][CH-]CN,160 ± 2
NCC1[CH-][NH2+]1,269 ± 2
[NH3+]C[C-]1CN1,358 ± 1

isomer,energy
Cc1[nH]ccc1N,0
CC1=NCCC1=N,25 ± 2
CC1=NCC=C1N,26 ± 2
CC1=C(N)CC=N1,45 ± 2
C=C1NCC=C1N,60 ± 2

isomer,energy
C/C(Cl)=C1\OCCS1,0
CC(Cl)C(=S)CC=O,6 ± 2
C=COC(=S)C(C)Cl,35 ± 2
C[C@H](Cl)[C@]12O[C@H]1CS2,98 ± 2

isomer,energy
O=C(Cl)NCS,0
O/C(Cl)=N/CS,76 ± 2
N=C(Cl)OCS,91 ± 2
O=C(Cl)[NH2+]C[S-],213 ± 2